Lowest calculated barriers found (gas phase, electronic energies; products apart, ions in contact; machine-learned potential, ±2 kJ/mol)

reaction, reaction energy, barrier (kJ/mol)
CCC(C)(Cl)N1CC1>>C/C=C(\C)N1CC1.Cl,110,119
CCC(C)(Cl)N1CC1>>C=C(CC)N1CC1.Cl,94,123
CCC(C)(Cl)N1CC1>>CC/C(C)=N/CCCl,-55,255
CCC(C)(Cl)N1CC1>>C=C(CC)[NH+]1CC1.[Cl-],155,316